Computed reactions, easiest found (electronic energies, gas phase; reactants and products apart; closed-shell steps only; machine-learned potential)

reaction, barrier, reaction energy (kcal/mol)
C=CC(C)(C)/C=N/CO>>C[C@@H]1[C@H](/N=C/O)C1(C)C  45.4 ± 0.6  -6.6 ± 0.6
C=CC(C)(C)/C=N/CO>>C=CC(C)(C)C=N.C=O  46.2 ± 0.6  18.0 ± 0.6
C=CC(C)(C)/C=N/CO>>C[C@@H]1[C@@H](/N=C/O)C1(C)C  56.5 ± 0.7  -6.8 ± 0.6
CN1CCC1(C)C(=O)O>>C=C(C)C(=O)O.C=NC  51.2 ± 2.1  13.1 ± 0.6
CN1CCC1(C)C(=O)O>>C=NCCC(C)=C(O)O  55.1 ± 0.6  10.5 ± 0.6
CN1CCC1(C)C(=O)O>>C/N=C(/C)C(=O)O.C=C  64.8 ± 2.1  17.0 ± 0.6
CN1CCC1(C)C(=O)O>>CC1CCN1C.O=C=O  71.4 ± 0.6  -4.9 ± 0.6
C=C(CC(=S)SCC)N=O>>CCSC12CC(=NO1)CS2  32.4 ± 0.7  21.2 ± 0.7
C=C(CC(=S)SCC)N=O>>CCSC(=S)CC1=NOC1  36.8 ± 0.7  -1.2 ± 0.7
C=C(CC(=S)SCC)N=O>>C=C1C=C(SCC)SN1O  41.5 ± 0.7  -0.8 ± 0.7
C=C(CC(=S)SCC)N=O>>C=C.C=C(CC(=S)S)N=O  49.9 ± 0.7  29.3 ± 0.7
C=C(CC(=S)SCC)N=O>>C=C1C=C(SCC)SON1  52.0 ± 0.7  1.0 ± 0.7
O=CN=C=C/C=C\O>>O=C/C=C\C=N/C=O  28.1 ± 0.6  -12.6 ± 0.6
O=CN=C=C/C=C\O>>O[C@@H]1OC=NC2=C[C@@H]21  34.9 ± 0.6  25.8 ± 0.6
O=CN=C=C/C=C\O>>O=CC=C=C/N=C\O  42.2 ± 0.6  0.6 ± 0.6
O=CN=C=C/C=C\O>>N#C/C=C\C(O)C=O  45.3 ± 0.6  -21.4 ± 0.6
NCPC(=O)C(O)F>>F.NCPC(=O)C=O  22.8 ± 0.6  16.2 ± 0.6
NCPC(=O)C(O)F>>NC/P=C(\O)C(O)F  34.1 ± 0.6  2.1 ± 0.6
NCPC(=O)C(O)F>>C=N.OC(=P)C(O)F  34.7 ± 0.6  33.0 ± 0.6
NCPC(=O)C(O)F>>NCP[C@@]1(O)O[C@@H]1F  47.3 ± 0.6  25.0 ± 0.6
NCPC(=O)C(O)F>>NC/P=C(/O)C(O)F  49.1 ± 0.6  6.8 ± 0.6
NCPC(=O)C(O)F>>NCP1O[C@@H]1[C@H](O)F  65.6 ± 2.1  6.0 ± 0.6
FC1=NCCCN1>>C=C.C=NC(=N)F  60.1 ± 0.5  44.3 ± 0.5
FC1=NCCCN1>>C1=NCCCN=1.F  69.0 ± 0.5  53.9 ± 0.5
FC1=NCCCN1>>C=CC/N=C(\N)F  89.2 ± 0.5  15.2 ± 0.5
NC(=O)SC1=NCOC(F)O1>>C=NC(=O)SC(N)=O.O=CF  28.6 ± 0.8  8.4 ± 0.8
NC(=O)SC1=NCOC(F)O1>>NC(=O)N1COC(F)OC1=S  30.4 ± 0.8  -10.5 ± 0.8
NC(=O)SC1=NCOC(F)O1>>NC(=S)OC1=NCOC(F)O1  43.4 ± 0.8  6.7 ± 0.8
NC(=O)SC1=NCOC(F)O1>>FC1OCN=C(S)O1.N=C=O  46.5 ± 0.8  11.7 ± 0.8
NC(=O)SC1=NCOC(F)O1>>NC(=O)OC(F)OCN=C=S  47.8 ± 0.8  -7.5 ± 0.8
NC(=O)SC1=NCOC(F)O1>>N=C(O)SC1=NCOC(F)O1  50.9 ± 0.8  14.5 ± 0.8
CC[C@@H](N)[C@H](O)N1CC[C@H]1N>>CC[C@@H](N)[C@H](O)NCCC=N  57.7 ± 0.8  -1.0 ± 0.8
CC[C@@H](N)[C@H](O)N1CC[C@H]1N>>CCC(N)/C(O)=N/CC[CH-][NH3+]  81.2 ± 0.8  50.7 ± 0.8
CCOC(C)=C=NN>>C=C.CC(=O)/C=N/N  46.0 ± 0.6  -11.0 ± 0.6
CCOC(C)=C=NN>>CCO/C(C)=C\N=N  49.6 ± 0.7  -14.4 ± 0.6
CCOC(C)=C=NN>>C=C.CC(O)=C=NN  71.5 ± 0.6  19.9 ± 0.6
CC1CC1=N.F[C@@]12BS[C@@H]1O2>>C[C@H]1C(=N)CBS[C@@H]2O[C@@]21F  19.1 ± 0.8  -77.6 ± 0.8
C[C@@H]1C[C@](O)(ON)N1>>CC(N)CC(=O)ON  38.2 ± 0.6  -23.3 ± 0.6
C[C@@H]1C[C@](O)(ON)N1>>C=C(O)ON.CC=N  64.0 ± 2.1  20.8 ± 0.6
C[C@@H]1C[C@](O)(ON)N1>>CC(C)NC(=O)ON  70.9 ± 0.6  -32.1 ± 0.6
C=N/C(Cl)=C(\S)CC>>CCC1(S)CN=C1Cl  44.7 ± 0.6  5.6 ± 0.6
C=N/C(Cl)=C(\S)CC>>CCC1SCN=C1Cl  54.6 ± 0.6  -18.1 ± 0.6
C=N/C(Cl)=C(\S)CC>>C/C=C(S)/C(Cl)=N/C  83.2 ± 0.6  -4.8 ± 0.6
C=N/C(Cl)=C(\S)CC>>C/N=C(\Cl)C1(S)CC1  90.5 ± 0.6  6.4 ± 0.6